Computed reactions and their energies (electronic energies, gas phase; products apart; closed-shell steps only; ±0.5 kcal/mol)

Reactions of OCC(F)B1NO1
  C=CF.OB1NO1   ΔE = -15 kcal/mol
  ONB1OCC1F   ΔE = -17 kcal/mol
  NOB1OCC1F   ΔE = -24 kcal/mol
  O/B=N/C(F)CO   ΔE = -55 kcal/mol
  C=C(F)B1NO1.O   ΔE = 8 kcal/mol

* * *

Reactions of C=CC(N)(S)CO
  C=CC([NH3+])([S-])CO   ΔE = 14 kcal/mol
  C=CC(=N)CO.S   ΔE = 12 kcal/mol
  C/C=C(/N)S.C=O   ΔE = 16 kcal/mol
  C[C@H]1S[C@]1(N)CO   ΔE = -8 kcal/mol
  C=C.NC(=S)CO   ΔE = 6 kcal/mol
  C[C@H]1OC[C@@]1(N)S   ΔE = 8 kcal/mol
  NC1(S)CCOC1   ΔE = -7 kcal/mol

* * *

Reactions of CCC1(CCO)N=CCCO1
  CC[C@]12CCO[C@H](CCO1)N2   ΔE = -4 kcal/mol
  C=C/N=C(\CC)CCO.C=O   ΔE = 34 kcal/mol
  CC[C@]12C[C@H](O)[C@H](CCO1)N2   ΔE = -5 kcal/mol
  CCC1(CCO)N=CC[CH-][OH+]1   ΔE = 79 kcal/mol
  CCC1(CO)COCCC=N1   ΔE = 10 kcal/mol

* * *

Reactions of CC(=C/O)/N=N/CF
  C/C(C=O)=N/NCF   ΔE = -10 kcal/mol
  CC1=NN(CF)C1O   ΔE = 7 kcal/mol
  C=N/N=C(\C)C=O.F   ΔE = 2 kcal/mol
  C/C(=C/O)N/N=C/F   ΔE = 3 kcal/mol